Lowest calculated barriers found (electronic energies, gas phase; relative to separate molecules; machine-learned potential, ±0.9 kcal/mol)

**CC(=O)N/C=C/O.c1ccncc1**
* CC(=O)N[C@@H](C=O)[C@H]1CC=CC=N1, Ea = 40.0 kcal/mol, energy change -4.7 kcal/mol